Calculated barriers for different R in [R]C1CC[C+](C)C1 (gas phase, electronic energies; lowest routes found)

R = ethyl: CCC1CC[C+](C)C1 → CC[C+]1CCC(C)C1

R,barrier / eV,reaction energy / eV
chloromethyl,0.99 ± 0.02,0.45 ± 0.02
carboxymethyl,0.87 ± 0.02,0.36 ± 0.02
cyanomethyl,1.06 ± 0.03,0.58 ± 0.03
hydroxy,0.75 ± 0.01,-0.77 ± 0.01
isopropyl,0.72 ± 0.02,-0.10 ± 0.02
dimethylamino,0.54 ± 0.03,-2.22 ± 0.03
ethyl,0.74 ± 0.01,-0.05 ± 0.01
isopropenyl,0.79 ± 0.02,-0.37 ± 0.02